[1,3] hydrogen shift, calculated (gas phase, electronic energies; closed-shell steps only; ±0.6 kcal/mol)

reaction energy, barrier in kcal/mol
N=C(S)/C=C(\F)C=O | NC(=S)/C=C(\F)C=O | -14 | 28
CC1=CCC(=S)PC1 | CC1=CCC(S)=PC1 | -1 | 35
CC#CC(O)(CS(C)=O)OC | [CH2-][S+](O)CC(O)(C#CC)OC | 31 | 52
CC#CC(O)(CS(C)=O)OC | CC#CC(O)([CH-][S+](C)O)OC | 29 | 52
C=C/C(S)=C\CO | C=CC(=S)CCO | -4 | 53
C=C(O)C(CN)ONSC | CSNOC(CN)C(C)=O | -12 | 60
NC(=O)C(Cl)CSCCl | N/C(O)=C(\Cl)CSCCl | 22 | 64
C=CC(O)(CC(N)=O)OC | C=CC(O)(/C=C(\N)O)OC | 25 | 68
C=CNC(C)/C(N)=C\C | C=CN/C(C)=C(\[NH3+])[CH-]C | 58 | 74
C=C(C)CC(=N)B(C)N | C=C(C)/C=C(/N)B(C)N | 1 | 85